Loss of water: 6 computed examples (electronic energies, gas phase; products apart; closed-shell steps only; ±2 kJ/mol)

(reaction energy; kJ/mol)
CN/C(Br)=C\CO → C=C/C(Br)=N/C.O: -1
NSC(O)CC(=O)CO → NS/C=C/C(=O)CO.O: 42
C=C=C(O)C[C@@]1(C)N[C@]1(O)Cl → C=C=C(O)CC1(C)N=C1Cl.O: 93
CN(C)/C(O)=C\[SiH3] → CN(C)C#C[SiH3].O: 105
CC(=O)CC(=O)C(C)(O)O → C=C(O)C(=O)CC(C)=O.O: 75
C[C@@](Cl)(CO)[C@@](O)(C=O)CF → CC(Cl)(CO)/C(C=O)=C/F.O: 60